Lowest calculated barriers found (electronic energies, gas phase; products apart; closed-shell steps only; ±0.03 eV)

Start: CNC(NC)C(C)(C)C

| product | barrier (eV) | reaction energy (eV) | kind |
|---|---|---|---|
| C/N=C/NC.CC(C)C | 4.24 | +0.25 |  |